Easiest reactions found, calculated (electronic energies, gas phase; products apart, ions in contact)

C/C=C1\C(=O)NC=C1C
→ C=Cc1c(C)c[nH]c1O: barrier 144 ± 3 kJ/mol, ΔE 51 ± 3 kJ/mol  ([1,5] hydrogen shift)
→ C/C=C1/C(C)=CN=C1O: barrier 222 ± 3 kJ/mol, ΔE 56 ± 3 kJ/mol  ([1,3] hydrogen shift)
→ CC=C=C(C)CN=C=O: barrier 317 ± 3 kJ/mol, ΔE 127 ± 3 kJ/mol
→ C=C1C=[NH+]C([O-])=C1CC: barrier 321 ± 9 kJ/mol, ΔE 126 ± 3 kJ/mol  ([1,4] hydrogen shift)
→ C/C(C=N)=C1/C(=O)C1C: barrier 322 ± 3 kJ/mol, ΔE 250 ± 3 kJ/mol  ([1,5] shift of a group)
→ CC=C=C(C)/C=N\C=O: barrier 354 ± 9 kJ/mol, ΔE 189 ± 3 kJ/mol
→ CCC1=C(C)C=NC1=O: barrier 414 ± 3 kJ/mol, ΔE 51 ± 3 kJ/mol  ([1,5] hydrogen shift)


NN/C(=C/NS)C(=O)C(=O)F
→ NNC(/C=N/S)=C(/O)C(=O)F: barrier 27 ± 3 kJ/mol, ΔE -17 ± 3 kJ/mol  ([1,5] hydrogen shift)
→ N/N=C(\C=N\S)C(O)C(=O)F: barrier 314 ± 4 kJ/mol, ΔE -24 ± 3 kJ/mol
→ NN=C=CNS.O=CC(=O)F: barrier 432 ± 9 kJ/mol, ΔE 188 ± 3 kJ/mol


O=C(NO)OCO
→ C=O.O=C(O)NO: barrier 100 ± 2 kJ/mol, ΔE 71 ± 2 kJ/mol  (loss of formaldehyde)
→ OCO/C(O)=N\O: barrier 214 ± 2 kJ/mol, ΔE 71 ± 2 kJ/mol  ([1,3] hydrogen shift)
→ O.O=C1NOCO1: barrier 272 ± 2 kJ/mol, ΔE 43 ± 2 kJ/mol  (loss of water)


NC(Br)/C=C/CO
→ [Br-].[NH2+]=C/C=C/CO: barrier 78 ± 2 kJ/mol, ΔE 27 ± 2 kJ/mol  (dissociation)
→ C=C=CC(N)Br.O: barrier 338 ± 2 kJ/mol, ΔE 93 ± 2 kJ/mol  (loss of water)
→ C=C/C=C(\N)Br.O: barrier 368 ± 2 kJ/mol, ΔE 38 ± 2 kJ/mol  (loss of water)


CC(=C1CCCC1)N1CO1
→ C/C(=N/C=O)C1CCCC1: barrier 84 ± 9 kJ/mol, ΔE -258 ± 3 kJ/mol
→ C/C(=N/CO)C1=CCCC1: barrier 90 ± 9 kJ/mol, ΔE -201 ± 3 kJ/mol
→ C/C(=N\CO)C1=CCCC1: barrier 138 ± 3 kJ/mol, ΔE -198 ± 3 kJ/mol
→ CO/N=C(\C)C1=CCCC1: barrier 270 ± 3 kJ/mol, ΔE -92 ± 3 kJ/mol


CC(N)C(=S)C=O
→ C[C@@H]1N[C@]1(S)C=O: barrier 181 ± 2 kJ/mol, ΔE 48 ± 2 kJ/mol
→ CC(=[NH2+])/C([S-])=C\O: barrier 185 ± 2 kJ/mol, ΔE 33 ± 2 kJ/mol  ([1,4] hydrogen shift)
→ CC=N.OC=C=S: barrier 213 ± 2 kJ/mol, ΔE 167 ± 2 kJ/mol
→ C[C@@H]1N[C@H](O)C1=S: barrier 219 ± 2 kJ/mol, ΔE 50 ± 2 kJ/mol
→ C/C(N)=C(\S)C=O: barrier 234 ± 9 kJ/mol, ΔE -65 ± 2 kJ/mol  ([1,3] hydrogen shift)
→ C=CN.OC=C=S: barrier 248 ± 2 kJ/mol, ΔE 180 ± 2 kJ/mol
→ CC(N)[C]S.[C-]#[O+]: barrier 263 ± 2 kJ/mol, ΔE 202 ± 2 kJ/mol  (loss of carbon monoxide)